Computed activation energies (electronic energies, gas phase; machine-learned potential, ±0.5 kcal/mol)

CNC/C(=[N:1]\C)[SH:2]>>CNCC([NH:1]C)=[S:2]
broken S2–H3; formed N1–H3
Ea = 25.2 kcal/mol